[R]CC(=O)SC with hydrazine (addition): calculated barriers for 10 substituents R (gas phase, electronic energies; relative to separate molecules; lowest routes found; from a machine-learned potential, ±0.7 kcal/mol)

R = methoxycarbonyl: COC(=O)CC(=O)SC.NN → COC(=O)CC(O)(NN)SC

barrier, reaction energy (kcal/mol)
- H  36.1  -5.6
- acetamido  30.2  -6.4
- acetyl  35.3  -7.9
- ethyl  34.0  -2.6
- trifluoromethyl  33.9  -5.8
- chloro  32.0  -8.1
- isopropenyl  34.3  -4.7
- mercapto  27.5  -6.5
- carboxymethyl  33.7  -4.9
- methoxycarbonyl  37.3  -9.0